Lowest calculated barriers found (gas phase, electronic energies; relative to the pair in contact; products in contact; ±2 kJ/mol)

COC(=O)/C=C/O.C[S-]

| product | reaction energy (kJ/mol) | barrier (kJ/mol) |
|---|---|---|
| CO/C([O-])=C\C=O.CS | +4 | 7 |
| CO/C([O-])=C/C=O.CS | +2 | 7 |
| CO/C(O)=C/C(O)C[S-] | +63 | 285 |
| COC(=O)CC(O)C[S-] | -26 | 318 |

C[S-].O/C=C\[SiH3]

| product | reaction energy (kJ/mol) | barrier (kJ/mol) |
|---|---|---|
| CS.[O-]/C=C\[SiH3] | +10 | 17 |
| O/C=C\[SiH2]C[S-].[H][H] | +20 | 195 |
| CS.O.[C-]#C[SiH3] | +142 | 283 |

C[S-].O/C=C/c1ccncc1

| product | reaction energy (kJ/mol) | barrier (kJ/mol) |
|---|---|---|
| CS.[O-]/C=C/c1ccncc1 | +5 | 8 |
| CSC(O)C=C1C=C[N-]C=C1 | +67 | 95 |
| CSc1ccncc1.[CH-]=CO | +281 | 331 |

C=C/C=C\O.C[S-]

| product | reaction energy (kJ/mol) | barrier (kJ/mol) |
|---|---|---|
| [CH2-]/C=C\C(O)SC | +37 | 54 |
| CSC(C)/C=C\[O-] | -80 | 57 |
| O/C=C\CCC[S-] | -129 | 291 |

C[S-].O/C=C\C(F)F

| product | reaction energy (kJ/mol) | barrier (kJ/mol) |
|---|---|---|
| CS.[O-]/C=C\C(F)F | +6 | 13 |
| CSC([O-])/C=C\F.F | -1 | 122 |

C#CC/C=C\O.C[S-]

| product | reaction energy (kJ/mol) | barrier (kJ/mol) |
|---|---|---|
| C=C(C/C=C\[O-])SC | -117 | 42 |
| CS/C=C\C/C=C\[O-] | -110 | 49 |
| [CH-]=C(C/C=C\O)SC | +81 | 101 |
| CS.O.[C-]#CCC#C | +146 | 283 |

CP(C)/C=C\O.C[S-]

| product | reaction energy (kJ/mol) | barrier (kJ/mol) |
|---|---|---|
| CP(C)/C=C\[O-].CS | +29 | 34 |
| CSC(O)[CH-]P(C)C | +99 | 115 |

C[S-].O=C/C=C/O

| product | reaction energy (kJ/mol) | barrier (kJ/mol) |
|---|---|---|
| CS.O=C/C=C\[O-] | -5 | 2 |
| CSC=O.[CH-]=CO | +259 | 273 |

C=[NH2+].CS/C=C/O

| product | reaction energy (kJ/mol) | barrier (kJ/mol) |
|---|---|---|
| C=N.C[S+]1CC1O | +32 | 78 |
| C=N.C[S+]1C=C1.O | +157 | 197 |

C=[NH2+].O/C=C\S

| product | reaction energy (kJ/mol) | barrier (kJ/mol) |
|---|---|---|
| O[C@H]1[NH2+]C[C@H]1S | -68 | 12 |
| C[NH2+]C(O)C=S | -60 | 106 |
| [NH3+]CO/C=C\S | -36 | 107 |
| OC[NH2+]/C=C\S | -51 | 199 |

C=[NH2+].N/C=C/O

| product | reaction energy (kJ/mol) | barrier (kJ/mol) |
|---|---|---|
| C=N.[NH3+]/C=C/O | -13 | 2 |

C=[NH2+].CC#C/C=C/O

| product | reaction energy (kJ/mol) | barrier (kJ/mol) |
|---|---|---|
| CC(=C=CC=[OH+])CN | -45 | 3 |
| C=C=C(/C=C/O)C[NH3+] | -68 | 57 |